Addition, calculated (gas phase, no zero-point energy; relative to separate molecules; closed-shell steps only; machine-learned potential, ±4 kJ/mol)

(barrier; kJ/mol)
C=C(O)[C-]1C2O[S+]12.O=C1C2=C1C2 → O=C1[C@@H]2C[C@]12C/C([O-])=C1\[C@@H]2O[S+]12: 12
C=C1OC=C1Cl.C=C=C(O)OC → C=C(C(=O)OC)[C@H]1OC(=C)[C@@H]1Cl: 37
CC(=C=N)NN.ClCC1=CS1 → C=C(NN)C(=N)C1(CCl)CS1: 53
C/C(O)=C(/O)S.S=C(Br)C1CO1 → C[C@@](O)(C(O)=S)[C@@](S)(Br)[C@H]1CO1: 57
C#C/C(S)=N/C.ClC1(Br)C[SiH2]1 → C=C=C(S)N(C)[Si@@H]1C[C@]1(Cl)Br: 65
C#CNOCN.O=C=C1NC1=O → NCON=C=CC1(O)NC1=C=O: 71
C#CP/C=C/F.[SH+]=CC1=[BH-]CO1 → F/C=C/P/C=C/[BH-]1C[O+]=C1C=S: 72
C=C1NNC1Cl.Cc1coc(O)c1 → CC1=COC(=O)[C@@H]1[C@@]1(C)NN[C@@H]1Cl: 73
N/C=C(/S)CO.SN1C=C1 → N[C@@H](/C(S)=C/O)[C@@H]1CN1S: 77
N[C@@H]1OC[C@H]1F.OC=C=C=S → O[C@@H](C#C[S-])[NH2+][C@@H]1OC[C@H]1F: 85
CCc1ncco1.FC1=C(S)CC1 → CCC1=N[C@@H]([C@@]2(F)CCC2=S)CO1: 100
C1SC2=C1[SiH2]2.S=C1SC12CO2 → C1=C2[SiH2][C@@]2(S[C@@H]2S[C@]23CO3)S1: 122
C1COCN=N1.SC1=COC1 → S[C@@H]1CO[C@H]1N1CCOC=N1: 130
C=C1ONC1=C=S.O=C=C(O)S → CC1(OC(S)=C=O)ONC1=C=S: 130
C=C1O[SiH2]1.CC(C)(N)NS → CC(C)(N)NSCC1O[SiH2]1: 138
C=CCC=C.CS/C=C(/C)O → C=CCCCC(SC)C(C)=O: 141
C=C(C)OC=N.OON1CC1 → C=C(C)OC(N)OON1CC1: 150
N=CCC1C=C1.P[C@@H]1C[C@@H]1Cl → N[C@H](CC1C=C1)P[C@@H]1C[C@@H]1Cl: 151
CCC(O)C#N.Cl/C=C\CBr → CC[C@@H](O)C(=N)[C@H](Cl)/C=C\Br: 176
CCc1ncco1.FC1=C(S)CC1 → CCC1=NCC(SC2=C(F)CC2)O1: 189
C=CCC(=O)Cl.CNC=N → C/N=C\NCCCC(=O)Cl: 192
C=NC1(S)CS1.S=C=NCCCl → S=C(CNC1(S)CS1)/N=C/CCl: 193
CC1(O)CCS1.NPC#CCO → CC1(O/C(=C/CO)PN)CCS1: 227
CCC(O)C#N.Cl/C=C\CBr → CC[C@@H](C#N)O[C@H](CCl)CBr: 243
C=C(C)C1NS1.C=C1CC(F)C1 → C=C(C)[C@@H]1SN1C[C@H]1C[C@@H](F)C1: 302